Isomers by computed energy, eV (gas phase, no zero-point energy; best shapes found; ±0.02 eV)

N=C/C=C(/S)C=O < SC1=CON=CC1 < S=C1CC=NOC1
0.00, 1.13, 1.23